Calculated reactions and barriers (electronic energies, gas phase; relative to separate molecules; products in contact; closed-shell steps only)

C1CC1C1CC[CH:1]=[CH:2]1.N[OH:3] → N[O:3][C@@H:1]1CC[C@@H](C2CC2)[CH2:2]1 (addition): broken O3–H4; formed C1–O3, C2–H4; activation energy 221 ± 3 kJ/mol; energy change -69 ± 3 kJ/mol


CCC1CC[CH:1]=[CH:2]1.N[OH:3] → CC[C@@H]1CC[C@H:1]([O:3]N)[CH2:2]1 (addition): broken O3–H4; formed C1–O3, C2–H4; activation energy 197 ± 3 kJ/mol; energy change -68 ± 3 kJ/mol

CCC1CC[CH:1]=[CH:2]1.N[OH:3] → CC[C@@H]1CC[CH2:1][C@H:2]1[O:3]N (addition): broken O3–H4; formed C1–H4, C2–O3; activation energy 206 ± 3 kJ/mol; energy change -70 ± 3 kJ/mol

CCC1CC[CH:1]=[CH:2]1.O[NH2:3] → CC[C@@H]1CC[CH2:1][C@@H:2]1[NH:3]O (addition): broken N3–H4; formed C1–H4, C2–N3; activation energy 213 ± 3 kJ/mol; energy change -79 ± 3 kJ/mol

CCC1CC[CH:1]=[CH:2]1.O[NH2:3] → CC[C@@H]1CC[C@@H:1]([NH:3]O)[CH2:2]1 (addition): broken N3–H4; formed C1–N3, C2–H4; activation energy 229 ± 3 kJ/mol; energy change -85 ± 3 kJ/mol

CCC1CC[CH:1]=[CH:2]1.N[OH:3] → CC[C@@H]1CC[C@@H:1]([O:3]N)[CH2:2]1 (addition): broken O3–H4; formed C1–O3, C2–H4; activation energy 232 ± 3 kJ/mol; energy change -71 ± 3 kJ/mol

CCC1CC[CH:1]=[CH:2]1.O[NH2:3] → CC[C@@H]1CC[CH2:1][C@H:2]1[NH:3]O (addition): broken N3–H4; formed C1–H4, C2–N3; activation energy 234 ± 3 kJ/mol; energy change -82 ± 3 kJ/mol


N[OH:3].c1cc(C2CC[CH:1]=[CH:2]2)ccn1 → N[O:3][C@H:2]1[C@@H](c2ccncc2)CC[CH2:1]1 (addition): broken O3–H4; formed C1–H4, C2–O3; activation energy 221 ± 4 kJ/mol; energy change -67 ± 4 kJ/mol

C1=CC([c:1]2ccnc[cH:2]2)CC1.O[NH2:3] → O[NH:3][C@@:1]1([C@@H]2C=CCC2)C=CN=C[CH2:2]1 (addition): broken N3–H4; formed C1–N3, C2–H4; activation energy 260 ± 4 kJ/mol; energy change 55 ± 4 kJ/mol

C1=CC([c:1]2ccncc2)CC1.N[OH:2] → C1=CC([CH:1]2C=C[N-]C=C2)CC1.[NH2+]=[O:2] (hydrogen transfer between molecules): broken O2–H3; formed C1–H3; activation energy 263 ± 9 kJ/mol; energy change 240 ± 9 kJ/mol


C1CC1C1CC[CH:1]=[CH:2]1.c1n[cH:4][nH][cH:3]1 → C1=N[C@H:4]2N[C@@H:3]1[C@@H:1]1CC[C@H](C3CC3)[C@@H:2]12 ([4+2] cycloaddition): formed C1–C3, C2–C4; activation energy 128 ± 4 kJ/mol; energy change -29 ± 4 kJ/mol

C1CC1C1CC[CH:1]=[CH:2]1.c1c[nH:4][cH:3]n1 → C1=N[CH:3]([C@@H:1]2CC[C@H](C3CC3)[CH2:2]2)[N:4]=C1 (addition): broken N4–H5; formed C1–C3, C2–H5; activation energy 233 ± 4 kJ/mol; energy change -34 ± 4 kJ/mol


c1csc(C2CC[CH:1]=[CH:2]2)c1.c1n[cH:4][nH][cH:3]1 → C1=N[C@H:4]2N[C@@H:3]1[C@@H:2]1[C@@H](c3cccs3)CC[C@@H:1]12 ([4+2] cycloaddition): formed C1–C4, C2–C3; activation energy 129 ± 4 kJ/mol; energy change -33 ± 4 kJ/mol

c1csc(C2CC[CH:1]=[CH:2]2)c1.c1n[cH:3]c[nH:4]1 → C1=N[C@@H:3]([C@@H:1]2CC[C@H](c3cccs3)[CH2:2]2)C=[N:4]1 (addition): broken N4–H5; formed C1–C3, C2–H5; activation energy 193 ± 4 kJ/mol; energy change -33 ± 4 kJ/mol


C#CC1CC[CH:1]=[CH:2]1.c1n[cH:4][nH][cH:3]1 → C#C[C@@H]1CC[C@H:1]2[C@@H:2]1[C@@H:4]1N=C[C@H:3]2N1 ([4+2] cycloaddition): formed C1–C3, C2–C4; activation energy 117 ± 4 kJ/mol; energy change -24 ± 4 kJ/mol

C([CH:1]1C=CCC1)#[CH:2].c1n[cH:4][cH:3][nH]1 → C(=[C:1]1C=CCC1)=[CH:2][CH:3]1NC=N[CH2:4]1 (addition): broken C1–H5; formed C2–C3, H5–C4; activation energy 165 ± 4 kJ/mol; energy change -43 ± 4 kJ/mol

C1=CC([C:1]#[CH:2])CC1.c1n[cH:3]c[nH:4]1 → C1=C[C@H]([C:1](=[CH2:2])[C@@H:3]2C=[N:4]C=N2)CC1 (addition): broken N4–H5; formed C1–C3, C2–H5; activation energy 203 ± 4 kJ/mol; energy change -86 ± 4 kJ/mol

C1=CC([C:1]#[CH:2])CC1.c1n[cH:3]c[nH:4]1 → C1=C[C@H](/[CH:1]=[CH:2]/[C@H:3]2C=[N:4]C=N2)CC1 (addition): broken N4–H5; formed C1–H5, C2–C3; activation energy 216 ± 4 kJ/mol; energy change -85 ± 4 kJ/mol


CC(C=[CH2:4])=[CH2:3].FC(F)C1CC[CH:1]=[CH:2]1 → CC1=C[CH2:4][C@@H:2]2[C@H](C(F)F)CC[C@@H:1]2[CH2:3]1 ([4+2] cycloaddition): formed C1–C3, C2–C4; activation energy 125 ± 4 kJ/mol; energy change -167 ± 4 kJ/mol


CC(C=[CH2:4])=[CH2:3].O=CC1CC[CH:1]=[CH:2]1 → CC1=C[CH2:4][C@H:1]2CC[C@@H](C=O)[C@H:2]2[CH2:3]1 ([4+2] cycloaddition): formed C1–C4, C2–C3; activation energy 100 ± 2 kJ/mol; energy change -174 ± 2 kJ/mol

C1=CC([CH:1]=[O:2])CC1.CC(C=[CH2:4])=[CH2:3] → CC1=C[CH2:4][C@@H:1]([C@H]2C=CCC2)[O:2][CH2:3]1 ([4+2] cycloaddition): formed C1–C4, O2–C3; activation energy 120 ± 2 kJ/mol; energy change -103 ± 2 kJ/mol

CC(C=[CH2:3])=[CH2:2].O=CC1C=CC[CH2:1]1 → C/C(=C/[CH3:3])[CH2:2][C@@H:1]1CC=C[C@@H]1C=O (addition): broken C1–H4; formed C1–C2, H4–C3; activation energy 224 ± 9 kJ/mol; energy change -89 ± 2 kJ/mol


CC(C=[CH2:4])=[CH2:3].ClCC1CC[CH:1]=[CH:2]1 → CC1=C[CH2:4][C@@H:2]2[C@@H](CCl)CC[C@@H:1]2[CH2:3]1 ([4+2] cycloaddition): formed C1–C3, C2–C4; activation energy 108 ± 4 kJ/mol; energy change -175 ± 4 kJ/mol


C=C(C)[CH:3]=[CH2:4].NC[CH:2]1C=[CH:1]CC1 → C=C(C)[C@H:3]([C@H:1]1C=[C:2](CN)CC1)[CH3:4] (addition): broken C2–H5; formed C1–C3, H5–C4; activation energy 154 ± 4 kJ/mol; energy change -96 ± 4 kJ/mol


C[SH:3].c1coc(C2CC[CH:1]=[CH:2]2)c1 → C[S:3][C@H:1]1CC[C@@H](c2ccco2)[CH2:2]1 (addition): broken S3–H4; formed C1–S3, C2–H4; activation energy 184 ± 4 kJ/mol; energy change -92 ± 4 kJ/mol

C1=CC([c:1]2occ[cH:2]2)CC1.C[SH:3] → C[S:3][C@@H:2]1C=CO[C@H:1]1[C@H]1C=CCC1 (addition): broken S3–H4; formed C1–H4, C2–S3; activation energy 221 ± 9 kJ/mol; energy change -22 ± 4 kJ/mol

C1=CC([c:1]2cc[cH:2]o2)CC1.S[CH3:3] → S[CH2:3][C@:1]1([C@H]2C=CCC2)C=C[CH2:2]O1 (addition): broken C3–H4; formed C1–C3, C2–H4; activation energy 262 ± 4 kJ/mol; energy change -14 ± 4 kJ/mol


C[SH:3].OCCC1CC[CH:1]=[CH:2]1 → C[S:3][C@@H:2]1[C@H](CCO)CC[CH2:1]1 (addition): broken S3–H4; formed C1–H4, C2–S3; activation energy 177 ± 3 kJ/mol; energy change -92 ± 3 kJ/mol

C[SH:3].OCCC1CC[CH:1]=[CH:2]1 → C[S:3][C@@H:1]1CC[C@@H](CCO)[CH2:2]1 (addition): broken S3–H4; formed C1–S3, C2–H4; activation energy 226 ± 9 kJ/mol; energy change -90 ± 3 kJ/mol